Isomers, calculated energies in eV (electronic energies, gas phase; best shapes found; ±0.03 eV)

CO/C=N/C(C)=N < C=C(N)/N=C/OC < C/C(N)=N\C1CO1 < COC1CC(N)=N1 < C=C([NH-])/[NH+]=C/OC
0.00, 0.28, 0.54, 0.57, 2.27

C=CC1(C)N=CCC1=N < C[C@H]1C=N[C@@]1(C)C1=NC1 < C=CC(C)(N=C)C1=NC1 < C=N[C@]1(C)[C@H](C)[C@]12C=N2 < C=C[C@]1(C)N(C)[C@]12C=N2
0.00, 1.95, 2.06, 2.76, 2.97

CC/C=C1/CSC(=O)C1CN < NCC1C(=O)CCC=C1CS < NC[C@H]1C2=CCC[C@]1(O)SC2 < NCC/C(=C\CC=C=O)CS
0.00, 0.19, 1.26, 1.41

CN1C/C(=N/NN)C1=O < C=C(N=N)/C(=N/C)ON < CN1CC(N=N)=C1ON
0.00, 1.88, 2.28

C=C/C(C=N)=N/OC(=O)O < C=CC1=NOC(=O)ONC1 < C=C/C(=C/NOC=O)N=O < C=C=C1CNOC(=O)ON1
0.00, 1.88, 2.57, 2.90

C=CC(Cl)CO < OC/C=C/CCl < OC[C@H]1C[C@@H]1Cl < ClCCC1CO1
0.00, 0.06, 0.38, 0.47

C[Si]1(F)CCCC1=O < C[Si]1(F)CCC=C1O < C=CC[Si](C)(F)C=O
0.00, 0.03, 0.85

NNC1=NNCS1 < N/N=C1/NNCS1 < C=[NH+]N/C([S-])=N/N < NN=C=NNCS
0.00, 0.07, 1.06, 1.18

C=C(CPC)/C(C)=C/N ≈ CPC/C(C)=C(\C)C=N < C/C(=C\N)C1(C)CP1C
0.00, 0.00, 0.03

OC/C(F)=N/CS < O/C=C(\F)NCS < O/C=C(\F)[NH2+]C[S-]
0.00, 0.50, 1.82